Addition: 10 computed examples (gas phase, no zero-point energy; relative to separate molecules)

(barrier, reaction energy; kcal/mol)
C=C=CC(C)(C)C.CBC → CB(C)/C(C)=C/C(C)(C)C: 5.1 ± 0.7, -44.1 ± 0.7
CCB(N)OC.[C-]#[N+]C=S → CCB(N[C]/N=C\S)OC: 41.3 ± 0.8, +0.2 ± 0.7
C#CCC=C=C.C=CO → C#CCCC(=C)CC=O: 26.8 ± 0.4, -45.0 ± 0.4
C=C1C=NC1S.S=C=C1NN1 → S=C(CC1=C[N-]C1S)C1=[NH+]N1: 12.7 ± 0.8, -3.5 ± 2.2
C=C=C[N+](=O)[O-].CN → C=C(/C=[N+](/[O-])O)CN: 46.1 ± 0.6, -29.8 ± 0.6
C=C=CCF.C=COC → C#C[C@@H](CF)[C@@H](C)OC: 37.5 ± 0.6, -21.3 ± 0.6
C=C=CC=O.F → C=C(F)/C=C\O: 19.2 ± 0.5, -20.3 ± 0.5
C=C=CCCl.CO → C=C(CCCl)OC: 44.5 ± 0.5, -35.5 ± 0.5
C/C(N)=C(/C)Cl.C=CCC1CS1 → C=C(Cl)[C@@](C)(N)[C@@H](C)C[C@H]1CS1: 49.9 ± 2.2, -19.1 ± 0.8
C=C=C[Si](C)(C)C.c1c[nH]cn1 → C#CC(C1NC=CN1)[Si](C)(C)C: 41.4 ± 0.8, +13.7 ± 0.8